Easiest reactions found, calculated (electronic energies, gas phase; relative to separate molecules; products apart, ions in contact; closed-shell steps only)

reactant: COC=C=C1NSS1
product: CO/C=C1\[C]NSS1
reaction energy: -10.1 ± 0.6 kcal/mol
barrier: 31.0 ± 2.1 kcal/mol

reactant: COC=C=C1NSS1
product: COC=C=C=S.N=S
reaction energy: 24.8 ± 2.1 kcal/mol
barrier: 44.5 ± 0.6 kcal/mol

---

reactant: C/C=C(/C=N/C)C(CS)OC
product: C=S.CCC(/C=N/C)=C\OC
reaction energy: 24.9 ± 0.8 kcal/mol
barrier: 46.1 ± 0.8 kcal/mol

reactant: C/C=C(/C=N/C)C(CS)OC
product: C=O.CCC(/C=N/C)=C\CS
reaction energy: 9.8 ± 0.8 kcal/mol
barrier: 53.7 ± 0.8 kcal/mol

reactant: C/C=C(/C=N/C)C(CS)OC
product: C=C/C(=C\NC)C(CS)OC
reaction energy: 5.3 ± 0.8 kcal/mol
barrier: 68.8 ± 0.8 kcal/mol

reactant: C/C=C(/C=N/C)C(CS)OC
product: C=N/C=C(\CC)C(CS)OC
reaction energy: 3.2 ± 0.8 kcal/mol
barrier: 75.6 ± 0.8 kcal/mol

reactant: C/C=C(/C=N/C)C(CS)OC
product: C=C(OC)C(=C\C)/C=N/C.S
reaction energy: 17.6 ± 0.8 kcal/mol
barrier: 81.6 ± 0.8 kcal/mol

---

reactant: CCc1c[nH]nn1
product: CCc1cn[nH]n1
reaction energy: -3.8 ± 0.5 kcal/mol
barrier: 48.8 ± 0.5 kcal/mol

reactant: CCc1c[nH]nn1
product: CCC1=NN=NC1
reaction energy: 20.9 ± 0.5 kcal/mol
barrier: 55.2 ± 0.5 kcal/mol

reactant: CCc1c[nH]nn1
product: CCC#CN.N#N
reaction energy: 0.3 ± 0.5 kcal/mol
barrier: 91.7 ± 0.5 kcal/mol

---

reactant: CO[C@]12O[C@H]1S2
product: COC(=S)C=O
reaction energy: -65.7 ± 0.4 kcal/mol
barrier: 0.9 ± 0.4 kcal/mol

reactant: CO[C@]12O[C@H]1S2
product: COC(=O)C=S
reaction energy: -71.5 ± 0.4 kcal/mol
barrier: 1.4 ± 0.4 kcal/mol

---

reactant: CN/C(CN)=N/C(N)=C=S
product: CN/C(CN)=N/C(=N)C=S
reaction energy: -15.6 ± 0.7 kcal/mol
barrier: 39.5 ± 0.7 kcal/mol

---

reactant: C[C@H]1O[C@@](C)(C=O)C(=S)CP1
product: C[C@H]1O[C@]2(C)C(=CP1)S[C@@H]2O
reaction energy: 3.9 ± 0.8 kcal/mol
barrier: 42.1 ± 0.8 kcal/mol

reactant: C[C@H]1O[C@@](C)(C=O)C(=S)CP1
product: C/C=P/CC(=S)C(C)(O)C=O
reaction energy: 3.6 ± 0.8 kcal/mol
barrier: 59.0 ± 0.8 kcal/mol

reactant: C[C@H]1O[C@@](C)(C=O)C(=S)CP1
product: C=CPCC(=S)C(C)(O)C=O
reaction energy: 7.2 ± 0.8 kcal/mol
barrier: 64.1 ± 0.8 kcal/mol

reactant: C[C@H]1O[C@@](C)(C=O)C(=S)CP1
product: C[C@H]1O[C@]2(C)C(=S)CP1[C@H]2O
reaction energy: -11.3 ± 0.8 kcal/mol
barrier: 64.9 ± 0.8 kcal/mol

reactant: C[C@H]1O[C@@](C)(C=O)C(=S)CP1
product: CC(=C=O)C(=S)CPC(C)O
reaction energy: -1.4 ± 0.8 kcal/mol
barrier: 82.6 ± 0.8 kcal/mol

---

reactant: CC(C)=NOCC(C)C
product: C=C(C)C.CC(C)N=O
reaction energy: 32.9 ± 0.6 kcal/mol
barrier: 64.3 ± 0.6 kcal/mol

reactant: CC(C)=NOCC(C)C
product: C=C(C)N=O.CC(C)C
reaction energy: 31.3 ± 0.6 kcal/mol
barrier: 80.7 ± 2.1 kcal/mol

---

reactant: [BH3-]C(O)C=[NH2+]
product: OCC1[BH2-][NH2+]1
reaction energy: -23.1 ± 0.3 kcal/mol
barrier: 13.8 ± 0.3 kcal/mol

reactant: [BH3-]C(O)C=[NH2+]
product: BC(N)CO
reaction energy: -6.9 ± 0.3 kcal/mol
barrier: 13.8 ± 0.4 kcal/mol

reactant: [BH3-]C(O)C=[NH2+]
product: B/C(O)=C\N.[H][H]
reaction energy: 11.7 ± 0.3 kcal/mol
barrier: 29.0 ± 0.4 kcal/mol

reactant: [BH3-]C(O)C=[NH2+]
product: BCC(N)O
reaction energy: -16.4 ± 0.3 kcal/mol
barrier: 29.2 ± 0.4 kcal/mol

---

reactant: C=C1CC[C@@H]2O[C@@]1(C)O2
product: C=C(CCC=O)C(C)=O
reaction energy: -15.7 ± 0.4 kcal/mol
barrier: 32.0 ± 0.4 kcal/mol

---

reactant: CC1(C)CP1N.N#C[C@H]1O[C@@H]1F
product: CC1(C)CP1N[C@H](F)[C@H](O)C#N
reaction energy: -36.2 ± 0.8 kcal/mol
barrier: 45.3 ± 0.9 kcal/mol

reactant: CC1(C)CP1N.N#C[C@H]1O[C@@H]1F
product: CC1(C)CP1NC(=N)[C@H]1O[C@@H]1F
reaction energy: -19.8 ± 0.8 kcal/mol
barrier: 51.5 ± 0.8 kcal/mol

---

reactant: C1=CC2(CN2)O1
product: O=C/C=C1\CN1
reaction energy: -20.8 ± 0.4 kcal/mol
barrier: 20.9 ± 0.5 kcal/mol

reactant: C1=CC2(CN2)O1
product: O=C/C=C1/CN1
reaction energy: -20.1 ± 0.4 kcal/mol
barrier: 27.4 ± 0.4 kcal/mol

---

reactant: CC1=C=CCP(Cl)O1
product: C=CC#CC.O=PCl
reaction energy: 2.1 ± 0.6 kcal/mol
barrier: 11.5 ± 0.6 kcal/mol

reactant: CC1=C=CCP(Cl)O1
product: C#CC(C)=O.C=PCl
reaction energy: 29.6 ± 0.6 kcal/mol
barrier: 48.8 ± 0.6 kcal/mol

reactant: CC1=C=CCP(Cl)O1
product: Cc1cccp[o+]1.[Cl-]
reaction energy: 12.8 ± 0.6 kcal/mol
barrier: 54.1 ± 0.6 kcal/mol

reactant: CC1=C=CCP(Cl)O1
product: CC1=C(Cl)C2CP2O1
reaction energy: -13.2 ± 0.6 kcal/mol
barrier: 71.5 ± 2.1 kcal/mol